Computed activation energies (gas phase, electronic energies; relative to separate molecules)

From O=C=CC(=O)O.O=CO
1. O=CO/C(O)=C/C(=O)O; activation energy 11.4 ± 0.4 kcal/mol
2. O=CO/C(O)=C\C(=O)O; activation energy 14.7 ± 0.4 kcal/mol
3. O=COC(=O)CC(=O)O; activation energy 16.0 ± 0.4 kcal/mol
4. O=C=C=C(O)OC(O)O; activation energy 33.3 ± 0.4 kcal/mol

From CN(C)/C=C/CC#N.Oc1ccccc1
1. CN(C)/C=C/CC(=N)C1C=CC=CC1=O; activation energy 32.3 ± 1.1 kcal/mol

From O=C=CC(F)F.[SiH4]
1. O=CC([SiH3])C(F)F; activation energy 28.9 ± 0.5 kcal/mol
2. FC(F)/C=C\O[SiH3]; activation energy 30.1 ± 0.5 kcal/mol
3. FC(F)/C=C/O[SiH3]; activation energy 30.8 ± 0.5 kcal/mol

From O=C=Cc1ccccc1.O=CO
1. O=COC(=O)Cc1ccccc1; activation energy 14.8 ± 0.5 kcal/mol
2. O=C1C=C2C=CC=C[C@@H]2[C@@H](O)O1; activation energy 38.5 ± 0.5 kcal/mol
3. O=C=CC1=CC(OC=O)CC=C1; activation energy 49.8 ± 0.5 kcal/mol
4. O=C=CC1=CC=CC(OC=O)C1; activation energy 50.2 ± 0.5 kcal/mol
5. O=C=C[C@]12C=C[C@H](C=C1)[C@@H](O)O2; activation energy 51.9 ± 0.5 kcal/mol
6. O=C=C[C@]12C=C[C@H](C=C1)O[C@@H]2O; activation energy 56.0 ± 0.5 kcal/mol